Computed reactions, easiest found (gas phase, electronic energies; reactants and products apart; closed-shell steps only; machine-learned potential)

reactant: Cc1nn(C)[nH]s[nH]1.N/C=C\Cl
product: Cc1ns[nH]n(C)n1C(N)CCl
barrier: 29.5 ± 0.9 kcal/mol
reaction energy: -25.8 ± 0.8 kcal/mol

reactant: Cc1nn(C)[nH]s[nH]1.N/C=C\Cl
product: C=C1NSNN(C)N1C(N)CCl
barrier: 37.4 ± 0.9 kcal/mol
reaction energy: -2.5 ± 0.8 kcal/mol


reactant: FC1=CC1.O=C=C=CO
product: O=C=C(C=O)C1(F)CC1
barrier: 8.0 ± 0.6 kcal/mol
reaction energy: -73.1 ± 0.6 kcal/mol

reactant: FC1=CC1.O=C=C=CO
product: O=C=C(C=O)[C@@H]1C[C@H]1F
barrier: 17.2 ± 0.6 kcal/mol
reaction energy: -71.4 ± 0.6 kcal/mol


reactant: CBC.CS(=O)(=O)c1ccccn1
product: CB(C)O[SH](C)(=O)c1ccccn1
barrier: 25.9 ± 0.9 kcal/mol
reaction energy: 12.7 ± 0.9 kcal/mol

reactant: CBC.CS(=O)(=O)c1ccccn1
product: CBOS(C)(C)(=O)c1ccccn1
barrier: 61.2 ± 0.9 kcal/mol
reaction energy: 16.7 ± 0.9 kcal/mol


reactant: B.Fc1ccc(-c2ccccn2)cc1
product: B[C@@H]1C=C(F)C=C[C@H]1c1ccccn1
barrier: 16.0 ± 1.0 kcal/mol
reaction energy: 5.5 ± 1.0 kcal/mol

reactant: B.Fc1ccc(-c2ccccn2)cc1
product: BC1C=CCN=C1c1ccc(F)cc1
barrier: 26.6 ± 1.0 kcal/mol
reaction energy: -4.1 ± 1.0 kcal/mol

reactant: B.Fc1ccc(-c2ccccn2)cc1
product: B[C@@H]1C=C[C@@H](c2ccc(F)cc2)N=C1
barrier: 27.2 ± 1.0 kcal/mol
reaction energy: 1.7 ± 1.0 kcal/mol

reactant: B.Fc1ccc(-c2ccccn2)cc1
product: BC1C=CC=N/C1=C1/C=CC(F)=CC1
barrier: 56.8 ± 2.2 kcal/mol
reaction energy: 24.6 ± 1.0 kcal/mol


reactant: COC1=NC1N
product: COC(=N)C=N
barrier: 19.3 ± 2.0 kcal/mol
reaction energy: -29.8 ± 0.4 kcal/mol

reactant: COC1=NC1N
product: CO[C]/N=C/N
barrier: 24.7 ± 0.4 kcal/mol
reaction energy: 6.7 ± 0.4 kcal/mol

reactant: COC1=NC1N
product: COC(=N)[C]N
barrier: 40.9 ± 0.4 kcal/mol
reaction energy: 2.5 ± 0.4 kcal/mol

reactant: COC1=NC1N
product: C/N=C(\[O-])C=[NH2+]
barrier: 60.4 ± 0.5 kcal/mol
reaction energy: -18.9 ± 0.4 kcal/mol


reactant: C=NSCOC
product: C=N.COC=S
barrier: 62.2 ± 0.4 kcal/mol
reaction energy: 2.0 ± 0.4 kcal/mol

reactant: C=NSCOC
product: C=[N+]([S-])COC
barrier: 62.3 ± 0.4 kcal/mol
reaction energy: 8.1 ± 0.4 kcal/mol

reactant: C=NSCOC
product: C=NSC.C=O
barrier: 76.8 ± 0.4 kcal/mol
reaction energy: 9.4 ± 0.4 kcal/mol

reactant: C=NSCOC
product: CN1COCS1
barrier: 78.2 ± 0.4 kcal/mol
reaction energy: -10.6 ± 0.4 kcal/mol


reactant: N[C@@H]1OC[C@H]2CN21
product: N=CN1CC1CO
barrier: 51.9 ± 0.5 kcal/mol
reaction energy: 5.9 ± 0.5 kcal/mol

reactant: N[C@@H]1OC[C@H]2CN21
product: N=COCC1CN1
barrier: 59.2 ± 0.5 kcal/mol
reaction energy: 7.4 ± 0.5 kcal/mol

reactant: N[C@@H]1OC[C@H]2CN21
product: NC1CN=COC1
barrier: 69.7 ± 2.1 kcal/mol
reaction energy: -17.0 ± 0.5 kcal/mol

reactant: N[C@@H]1OC[C@H]2CN21
product: CN1[C@@H]2CO[C@@]21N
barrier: 101.2 ± 2.1 kcal/mol
reaction energy: 26.2 ± 0.5 kcal/mol


reactant: F.c1ccncc1
product: FC1C=CC=CN1
barrier: 32.0 ± 0.5 kcal/mol
reaction energy: 9.2 ± 0.5 kcal/mol

reactant: F.c1ccncc1
product: FC1C=CN=CC1
barrier: 61.4 ± 0.5 kcal/mol
reaction energy: 19.6 ± 0.5 kcal/mol

reactant: F.c1ccncc1
product: FC1CC=CC=N1
barrier: 61.6 ± 0.5 kcal/mol
reaction energy: 16.3 ± 0.5 kcal/mol

reactant: F.c1ccncc1
product: FC1C=CC=NC1
barrier: 66.2 ± 0.5 kcal/mol
reaction energy: 20.4 ± 0.5 kcal/mol

reactant: F.c1ccncc1
product: FC1C=NC=CC1
barrier: 68.1 ± 0.5 kcal/mol
reaction energy: 21.3 ± 0.5 kcal/mol

reactant: F.c1ccncc1
product: FC1C=CNC=C1
barrier: 71.1 ± 0.6 kcal/mol
reaction energy: 11.9 ± 0.5 kcal/mol